Calculated reaction energies (gas phase, no zero-point energy; from a machine-learned potential, ±0.7 kcal/mol)

Start: CC/C(B[SiH3])=C1\C=NC1
1. C=NC=C=C(B[SiH3])CC; ΔE = 7.2 kcal/mol  (ring opening)
2. CCC(B[SiH3])C1=CN=C1; ΔE = 40.8 kcal/mol
3. [C-]#[N+]C/C=C(\B[SiH3])CC; ΔE = -3.2 kcal/mol
4. C/C=C(\B[SiH3])C1=CNC1; ΔE = 5.9 kcal/mol  ([1,5] hydrogen shift)